[2+1] cycloaddition: 7 computed examples (gas phase, electronic energies; relative to separate molecules; machine-learned potential, ±0.7 kcal/mol)

reaction energy, barrier in kcal/mol
C=CC(C)=O.CN=[N+]=[N-] | C/N=N/N1CC1C(C)=O | 5 | 33
C=CC(C)=O.C=[N+]=[N-] | C=CC1(C)ON1N=C | 30 | 37
C=CC(=O)CS.CN=[N+]=[N-] | C/N=N/N1CC1C(=O)CS | 5 | 32
C=CC(=O)CCC(=O)O.C=[N+]=[N-] | C=NN1CC1C(=O)CCC(=O)O | -1 | 26
CC1N=C(F)S1.CNC#CNO | CN[C][C@]1(NO)N2[C@H](C)S[C@]21F | 1 | 16
C=[N+]=[N-].CC(=O)/C=C/C(C)C | C=NN1OC1(C)/C=C/C(C)C | 30 | 38
C#[N+][O-].CC(=O)/C=C/N | CC(=O)[C@H]1[C@H](N)[C@@H]1N=O | -6 | 29